Easiest reactions found, calculated (electronic energies, gas phase; reactants and products apart; closed-shell steps only; from a machine-learned potential)

From C[C@@H]1[C@H](Cl)CN1O

| product | barrier (kcal/mol) | reaction energy (kcal/mol) | kind |
|---|---|---|---|
| C=CC(Cl)CNO | 55.9 ± 2.1 | -0.3 ± 0.5 |  |
| C[C@H]1N=C[C@H]1Cl.O | 65.4 ± 2.1 | -18.5 ± 0.5 | loss of water |
| CC1C=CN1O.Cl | 67.1 ± 0.5 | 24.1 ± 0.5 | loss of hydrogen chloride |
| CC1C(Cl)C[NH+]1[O-] | 92.1 ± 0.5 | 17.2 ± 0.5 | [1,2] hydrogen shift |
| CCC(Cl)CN=O | 94.8 ± 0.5 | -0.6 ± 0.5 |  |
| C[C@@H](Cl)[C@@H](C)N=O | 95.7 ± 0.6 | -3.1 ± 0.5 |  |

From CCP(CCO)NO

| product | barrier (kcal/mol) | reaction energy (kcal/mol) | kind |
|---|---|---|---|
| CC[PH]1(CCO)NO1 | 41.9 ± 0.6 | 13.0 ± 0.6 |  |
| CCP(=N)(O)CCO | 43.2 ± 2.1 | -64.7 ± 0.6 | [1,2] shift of a group |
| C=C.CCP(O)NO | 76.5 ± 0.6 | 1.7 ± 0.6 | loss of ethylene |
| C=O.CCP(C)NO | 97.2 ± 0.6 | 16.1 ± 0.6 | loss of formaldehyde |

From CNOCC=O.N=CC(N)CO

| product | barrier (kcal/mol) | reaction energy (kcal/mol) | kind |
|---|---|---|---|
| CNOC[C@@H](O)N[C@@H](C=N)CO | 36.8 ± 0.8 | -9.0 ± 0.9 | addition |
| CNOC.NC(/C=N/C=O)CO | 82.7 ± 0.8 | -1.5 ± 0.8 |  |

From C=C(C)N(N)C(C)(CF)OC

| product | barrier (kcal/mol) | reaction energy (kcal/mol) | kind |
|---|---|---|---|
| C=C(CF)OC.CC(C)=NN | 47.7 ± 0.8 | 4.8 ± 0.8 |  |

From O=C=C=C(O)C=C=CCO

| product | barrier (kcal/mol) | reaction energy (kcal/mol) | kind |
|---|---|---|---|
| O=C=CC(=O)C=C=CCO | 33.5 ± 0.5 | -17.6 ± 0.4 | [1,3] hydrogen shift |
| O=C=C/C(O)=C\C#CCO | 43.0 ± 0.4 | -6.2 ± 0.4 | [1,5] hydrogen shift |
| O=C=C=C(O)/C=C/C=C/O | 62.6 ± 0.4 | -21.3 ± 0.4 | [1,3] hydrogen shift |
| C#C/C=C(/O)C(=C=O)CO | 73.2 ± 0.4 | -5.2 ± 0.4 | [1,5] shift of a group |
| C=C=CCO.O=C=C=C=O | 76.2 ± 0.5 | 2.0 ± 0.4 |  |
| O=C=C=C(O)CC1=CCO1 | 79.7 ± 0.4 | 3.5 ± 0.4 |  |

From C/N=C1\CC(C#CN)CO1

| product | barrier (kcal/mol) | reaction energy (kcal/mol) | kind |
|---|---|---|---|
| C/N=C1/OC[C@@H]2[C@H]([C]N)[C@H]12 | 71.7 ± 0.7 | 22.1 ± 0.7 |  |